Isomers by computed energy, kcal/mol (gas phase, electronic energies; best shapes found; ±0.6 kcal/mol)

| isomer | energy |
|---|---|
| CC1N=C(SBr)NCO1 | 0.0 |
| CC1OCNC(=S)N1Br | 16.9 |
| CC1OCN=C(S)N1Br | 24.5 |
| CC(NBr)OCN=C=S | 24.9 |
| C=COCN/C(S)=N/Br | 36.6 |

---

| isomer | energy |
|---|---|
| S=CCC1N=CC=N1 | 0.0 |
| S=C1C[C@@H]2N=C[C@H]1N2 | 0.8 |
| SC1=C[C@@H]2N=C[C@H]1N2 | 15.6 |
| S[C@]12C[C@@H]3N=C[C@H]1N32 | 24.3 |
| [S-]C1=C[C@H]2N[C@@H]1C=[NH+]2 | 36.8 |
| SC1=C2C=NC(C1)N2 | 57.8 |

---

| isomer | energy |
|---|---|
| CC(C)(C)N(CO)C(=O)O | 0.0 |
| CC(C)(C)/N=C(\O)OCO | 21.6 |
| CC(C)(C)N1COC1(O)O | 30.1 |

---

| isomer | energy |
|---|---|
| C#CC#CCCCCC(N)=S | 0.0 |
| C#CC#C[C@@H]1CCC[C@]1(N)S | 3.0 |
| C#CC#CCCCCC(=N)S | 11.6 |
| C#CC=C=CCCCC(=N)S | 14.7 |
| C#CC#C[C@@H]1CCC[C@]1([NH3+])[S-] | 25.3 |